Partners for N#C/C=C/CO: lowest calculated barriers found (gas phase, electronic energies; relative to separate molecules; closed-shell steps only; ±0.6 kcal/mol)

| partner | products | barrier (kcal/mol) | reaction energy (kcal/mol) |
|---|---|---|---|
| hydrogen bromide | N=C(Br)/C=C/CO | 31.7 | -6.1 |
| 1,3-butadiene | C=C[C@H](C)[C@@H](C#N)/C=C\O | 32.8 | -24.9 |
| hydrazine | N#CCC(CO)NN | 36.5 | -23.7 |
| hydrogen cyanide | N#CC(C=N)/C=C\O | 37.9 | -9.6 |
| ammonia | N#CCC(N)CO | 41.1 | -17.6 |
| phosphine | N#CCC(P)CO | 45.0 | -23.9 |
| trimethylamine | C/N=C(/C=C/CO)N(C)C | 78.2 | -3.8 |